[1,3] hydrogen shift, calculated (electronic energies, gas phase; closed-shell steps only; machine-learned potential, ±0.7 kcal/mol)

(barrier, reaction energy; kcal/mol)
N[C@H](S)[C@H]1CCSN1 → [NH3+][C@H]([S-])[C@H]1CCSN1: 29.6, 17.9
COC(CC(N)=O)(OC)C(C)=O → COC(CC(=N)O)(OC)C(C)=O: 47.0, 13.5
COC(CS(C)=O)(OC)SC → COC([CH-][S+](C)O)(OC)SC: 48.0, 25.7
O=C/C(F)=C(/Cl)Br → O=C=C(F)C(Cl)Br: 69.3, 10.2
CCC(O)(Cl)/N=C/C=O → CCC(O)(Cl)N=C=CO: 72.5, 22.4
COC(CC(N)=O)(OC)C(C)=O → COC(/C=C(\[NH3+])[O-])(OC)C(C)=O: 79.3, 33.8